Ring closure (ring of 6), calculated (gas phase, electronic energies; machine-learned potential, ±3 kJ/mol)

barrier in kJ/mol
C=C=C/N=C(/C)C(C)=O | C=C1C=NC(C)=C(C)O1 | 72
C=C1C/C1=C(\F)N=O | FC1=NOCC2=C1C2 | 78
C/C=C/C(C)=C1\C(=O)C1N | CC1=C[C@H](C)OC2=C1[C@H]2N | 94
C=C/C(F)=N\N=C=O | O=C1CC=C(F)N=N1 | 147
C/C=C(Cl)\N=C1\COC1=O | CC1OC2=C(CO2)N=C1Cl | 164
C=C=C=C(Br)/C(=C/O)CBr | OC1CC#CC(Br)=C1CBr | 197